Computed reactions, easiest found (gas phase, electronic energies; products apart; closed-shell steps only; from a machine-learned potential, ±0.6 kcal/mol)

Reactant: CC(C)N(C)/C(F)=C(/N)Cl
Product: C/N=C(\F)C(N)Cl.C=CC
Barrier: 51.0 kcal/mol
Reaction energy: +11.5 kcal/mol

Reactant: CC(C)N(C)/C(F)=C(/N)Cl
Product: C/N=C(/F)C(N)Cl.C=CC
Barrier: 57.9 kcal/mol
Reaction energy: +11.1 kcal/mol


Reactant: C[C@@H]1CCO[C@@](C)(O)C1
Product: CC(=O)CC(C)CCO
Barrier: 47.9 kcal/mol
Reaction energy: +8.8 kcal/mol

Reactant: C[C@@H]1CCO[C@@](C)(O)C1
Product: C=C(O)CC(C)CCO
Barrier: 71.9 kcal/mol
Reaction energy: +21.7 kcal/mol

Reactant: C[C@@H]1CCO[C@@](C)(O)C1
Product: C/C(O)=C/C(C)CCO
Barrier: 83.1 kcal/mol
Reaction energy: +21.8 kcal/mol

Reactant: C[C@@H]1CCO[C@@](C)(O)C1
Product: C.CC1CCOC(=O)C1
Barrier: 88.1 kcal/mol
Reaction energy: +4.5 kcal/mol

Reactant: C[C@@H]1CCO[C@@](C)(O)C1
Product: CC(=O)OCCC(C)C
Barrier: 89.8 kcal/mol
Reaction energy: -3.1 kcal/mol


Reactant: CC(C)CC(=O)C(N)=O
Product: CC(C)CC(=O)C(=N)O
Barrier: 50.1 kcal/mol
Reaction energy: +13.3 kcal/mol

Reactant: CC(C)CC(=O)C(N)=O
Product: C=C(C)C.NC(=O)C=O
Barrier: 65.6 kcal/mol
Reaction energy: +29.5 kcal/mol

Reactant: CC(C)CC(=O)C(N)=O
Product: C[C@H]1C[C@](O)(C(=N)O)C1
Barrier: 76.9 kcal/mol
Reaction energy: +27.8 kcal/mol


Reactant: C#CCC(F)C(=O)OC
Product: C=C=CO/C(=C/F)OC
Barrier: 64.5 kcal/mol
Reaction energy: +43.6 kcal/mol

Reactant: C#CCC(F)C(=O)OC
Product: C#C[C@@H]1[C@H](F)[C@]1(O)OC
Barrier: 70.2 kcal/mol
Reaction energy: +39.5 kcal/mol

Reactant: C#CCC(F)C(=O)OC
Product: C#C/C=C\C(=O)OC.F
Barrier: 73.5 kcal/mol
Reaction energy: +8.7 kcal/mol

Reactant: C#CCC(F)C(=O)OC
Product: C#CC/C(F)=C(\O)OC
Barrier: 76.5 kcal/mol
Reaction energy: +29.5 kcal/mol

Reactant: C#CCC(F)C(=O)OC
Product: C=C1CC1(F)C(=O)OC
Barrier: 77.3 kcal/mol
Reaction energy: +5.9 kcal/mol

Reactant: C#CCC(F)C(=O)OC
Product: COC(=O)C1C/C1=C/F
Barrier: 79.1 kcal/mol
Reaction energy: +1.3 kcal/mol

Reactant: C#CCC(F)C(=O)OC
Product: CO[C@@]1(O)C=C=C[C@@H]1F
Barrier: 81.2 kcal/mol
Reaction energy: +54.5 kcal/mol

Reactant: C#CCC(F)C(=O)OC
Product: CO[C@@H]1OC=C=C[C@@H]1F
Barrier: 92.8 kcal/mol
Reaction energy: +43.0 kcal/mol

Reactant: C#CCC(F)C(=O)OC
Product: COC1=CC(=O)C(F)C1
Barrier: 94.1 kcal/mol
Reaction energy: -24.2 kcal/mol

Reactant: C#CCC(F)C(=O)OC
Product: COC1=C(F)CC=CO1
Barrier: 101.4 kcal/mol
Reaction energy: +1.6 kcal/mol